Addition, calculated (gas phase, no zero-point energy; relative to the pair in contact; closed-shell steps only; machine-learned potential)

reaction energy, barrier in kcal/mol
- C=[NH2+].O=CC1C=CCC1 → [NH3+]CC1C=C(C=O)CC1: -29.0 ± 0.6, 9.7 ± 0.6
- C=[NH2+].CC1C=CCC1 → C=[NH+][C@H]1CC[C@H](C)C1: -22.3 ± 0.6, 25.6 ± 0.6
- CC1C=CCC1.[O-]O → C[C@H]1CC[C@@H](O[O-])C1: -15.3 ± 0.3, 6.0 ± 0.3
- C#CCC1C=CCC1.C[S-] → [CH-]=C(CC1C=CCC1)SC: +11.5 ± 0.7, 13.2 ± 0.7
- C=[NH2+].CSC1C=CCC1 → [NH3+]CCSC1C=CCC1: -17.1 ± 0.6, 62.3 ± 0.6
- C=[NH2+].CC1C=CCC1 → C[C+]1CCC(CN)C1: -4.0 ± 0.6, 17.9 ± 0.6